Computed barriers for different R in [R]CS(=O)(=O)Cl with hydroxylamine (addition) (gas phase, electronic energies; relative to separate molecules; closed-shell steps only; lowest routes found; from a machine-learned potential)

R = tert-butyl: CC(C)(C)CS(=O)(=O)Cl.NO → CC(C)(C)CS(=O)(O)(Cl)NO

| R | barrier (kcal/mol) | reaction energy (kcal/mol) |
|---|---|---|
| methoxy | 45.3 ± 0.7 | +36.9 ± 0.7 |
| phenoxy | 47.3 ± 1.0 | +32.6 ± 1.0 |
| chloromethyl | 47.3 ± 0.6 | +36.9 ± 0.6 |
| chloro | 47.5 ± 0.6 | +35.8 ± 0.6 |
| formyl | 47.9 ± 0.6 | +36.2 ± 0.7 |
| ethynyl | 48.3 ± 0.6 | +36.4 ± 0.7 |
| H | 48.9 ± 0.6 | +36.9 ± 0.5 |
| 4-(trifluoromethyl)phenyl | 49.0 ± 1.2 | +30.7 ± 1.2 |
| silyl | 50.3 ± 0.6 | +30.3 ± 0.6 |
| tert-butyl | 50.7 ± 0.8 | +38.1 ± 0.8 |